Loss of methanol: 6 computed examples (gas phase, electronic energies; closed-shell steps only; ±3 kJ/mol)

barrier in kJ/mol
- CO/C(S)=C1\CO1 → CO.S=C=C1CO1: 170
- CON(CCN)CCN → CO.NC/C=N/CCN: 236
- COC1(F)NCNO1 → CO.FC1=NCNO1: 245
- CO[C@@H](C)[C@H](OC)N(C)C → C/C=C(\OC)N(C)C.CO: 311
- COC1(F)CCN(C)C=C1C → CC1=CN(C)CC=C1F.CO: 294
- COC(N)(O)[SiH2]C → C/[SiH]=C(/N)O.CO: 269